Calculated reaction energies (gas phase, no zero-point energy; products apart; closed-shell steps only; ±3 kJ/mol)

CS(=O)(=O)CC(N)C#N

| product | reaction energy (kJ/mol) |
|---|---|
| C=C(N)C#N.CS(=O)O | +96 |
| C=S(C)(=O)O.N#CC=N | +283 |
| C=S(=O)(O)CC(N)C#N | +193 |
| CS(=O)(=O)CC=N.[C-]#[NH+] | +154 |
| C=S1(=O)CC(N)C(=N)O1 | +178 |